[1,5] hydrogen shift, calculated barrier and reaction energy (gas phase, no zero-point energy; closed-shell steps only; machine-learned potential)

barrier, reaction energy in kcal/mol
COC1(C#N)NC=CN=C1C | CO[C@]1(C#N)N=CC=N[C@H]1C | 50.2 ± 0.8 | 5.0 ± 0.8
O=C=C1C(=O)C2CCCPN12 | O=CC1=C([O-])C2CCC=[PH]=[N+]12 | 60.6 ± 1.0 | 34.7 ± 2.2
FC#C/C(F)=C\CF | FC=C=C(F)/C=C/F | 38.4 ± 0.6 | -14.4 ± 0.6
C=NC(/C(N)=C\O)N(C)O | C=NC(C(=[NH2+])CO)N(C)[O-] | 32.2 ± 0.7 | 26.2 ± 0.7
[BH3-]O[S+](C)/C=C/[N+](=O)[O-] | BO[S+](C)[CH-]C[N+](=O)[O-] | 16.1 ± 0.7 | -28.5 ± 0.6
C=C(N=O)C(=S)C1C[SiH2]1 | CC(=[N+]=O)C(=S)C1C[SiH-]1 | 47.9 ± 2.1 | 19.0 ± 2.1
CSC(F)(Br)c1cc[nH]c1 | CSC(F)(Br)C1=CC=NC1 | 50.4 ± 0.7 | 15.5 ± 0.7
C/C=C(/C)C1=C(C)CN1C | C=C/C(C)=C1\C(C)CN1C | 38.4 ± 0.7 | -4.6 ± 0.7
C=C(Br)/C(N)=C\N | C/C(Br)=C(/N)C=N | 40.9 ± 0.5 | -10.4 ± 0.5
O=NC1=NCC=N1 | O=Nc1ncc[nH]1 | 34.1 ± 2.1 | -23.0 ± 2.1
C=C(S[SiH3])C1=CC(C)NO1 | CC1=C/C(=C(\C)S[SiH3])ON1 | 86.4 ± 0.7 | -8.1 ± 0.7
C=C1N=C(C)C(=C)SN1 | C=C1[N-]C(=C)C(=C)S[NH2+]1 | 78.5 ± 0.7 | 52.1 ± 0.6
CC1=C(C)CC(N)=C1 | CC1=CC(N)=CC1C | 35.0 ± 0.6 | 1.1 ± 0.6
C=C1N=C(N=N)CCN1C | CC1=NC(N=N)=CCN1C | 67.7 ± 0.7 | -7.9 ± 0.7
CC1(N=N)CC=C(O)C1 | CC1([NH+]=N)CC=C([O-])C1 | 59.2 ± 0.6 | 35.9 ± 2.1